Addition, calculated (electronic energies, gas phase; relative to separate molecules; ±0.8 kcal/mol)

(reaction energy, barrier; kcal/mol)
C/N=C/OP.CCC([SiH3])=S | C=N[C@H](OP)S[C@H]([SiH3])CC | -11.0 | 22.6
Br.O=C1C=C(c2ccncc2)C(=O)O1 | O=C1C=C(C2=CC=NC(Br)C2)C(=O)O1 | +8.4 | 44.7
B.O=C1C=C(Cl)C(=O)O1 | BOC1=C(Cl)CC(=O)O1 | -41.7 | 48.2
CC(=O)CC1=CC(=O)OC1=O.[SiH4] | CC(=O)CC1=CC(=O)OC1O[SiH3] | -31.9 | 40.8
BO.C#CC1=CC(=O)OC1=O | BOC1(O)OC(=O)C=C1C#C | -2.0 | 41.1
CC(C)C1=CC(=O)OC1=O.CS | CSC1(C(C)C)CC(=O)OC1=O | -19.4 | 46.2